Isomers by computed energy, kcal/mol (gas phase, no zero-point energy; best shapes found; machine-learned potential)

| isomer | energy |
|---|---|
| NC12CCCN(CO1)C2 | 0.0 |
| N=C1CCCN(CO)C1 | 6.7 ± 0.6 |
| NC1=CN(CO)CCC1 | 7.4 ± 0.7 |
| CCCN1COC(=N)C1 | 8.7 ± 0.6 |
| CN1CCCC(=N)OC1 | 9.8 ± 0.7 |
| C=CCC1(N)CNCO1 | 12.6 ± 0.6 |

---

| isomer | energy |
|---|---|
| ClC1CON=C1CBr | 0.0 |
| O/N=C(\C=C\Cl)CBr | 8.7 ± 0.6 |
| ClCC(Br)C1=NOC1 | 24.0 ± 0.6 |
| O=N/C(=C\CCl)CBr | 25.7 ± 0.6 |
| C=C(N=O)C(Br)CCl | 26.0 ± 0.6 |
| C=CC(Cl)(CBr)N=O | 31.9 ± 0.6 |

---

| isomer | energy |
|---|---|
| O=C(O)C(=CO)C(=O)O | 0.0 |
| O=CC(C(=O)O)C(=O)O | 9.3 ± 0.4 |
| O=CO/C(O)=C\C(=O)O | 20.5 ± 0.4 |

---

| isomer | energy |
|---|---|
| CN(CS)NC=O | 0.0 |
| CN(CS)/N=C/O | 9.8 ± 0.5 |
| C[NH+](C[S-])/N=C/O | 32.4 ± 0.5 |
| C[NH+](CS)/N=[C-]/O | 55.4 ± 0.5 |

---

| isomer | energy |
|---|---|
| C=C/C(C=C=S)=N/C | 0.0 |
| CN1C=C/C1=C\C=S | 13.6 ± 0.6 |
| CN1CC=C1C=C=S | 16.7 ± 0.6 |
| C[NH+]1CC=C1C#C[S-] | 36.5 ± 0.6 |
| C=[N+]1CC=C1/C=C/[S-] | 37.8 ± 0.6 |

---

| isomer | energy |
|---|---|
| CC[C@@H](C)[C@H](C)C=O | 0.0 |
| CC[C@H](C)[C@H](C)C=O | 0.6 ± 0.3 |
| C[C@H]1[C@@H](C)[C@H](C)[C@@H]1O | 11.3 ± 0.3 |